Computed reactant, transition state and product (gas phase, no zero-point energy; ±6 kJ/mol)

COC(N)(C(=O)Cl)N(C)C → CN(C)C(=N)C(=O)Cl.CO (loss of methanol)

Reactant (Å):
C 2.0 -0.3 -0.0
O 1.2 0.5 -0.9
C -0.1 0.8 -0.4
N -0.8 1.4 -1.5
C 0.1 1.9 0.7
O 1.1 2.4 1.1
Cl -1.5 2.5 1.3
N -0.9 -0.3 0.1
C -1.0 -1.4 -0.8
C -0.7 -0.8 1.5
H 3.0 -0.2 -0.5
H 2.1 0.2 1.0
H 1.7 -1.3 0.1
H -0.2 1.4 -2.3
H -1.7 1.1 -1.6
H -0.1 -2.0 -0.9
H -1.3 -1.1 -1.8
H -1.8 -2.1 -0.4
H -1.6 -1.3 1.8
H 0.2 -1.5 1.6
H -0.5 0.1 2.2

Transition state (Å), 183 kJ/mol above it:
C 2.7 -0.0 -0.2
O 1.4 0.0 -0.7
C -0.5 0.7 -0.2
N -0.4 1.2 -1.5
C -0.1 1.8 0.8
O 1.0 2.1 1.1
Cl -1.5 2.5 1.6
N -1.3 -0.3 0.2
C -1.8 -1.2 -0.8
C -1.0 -0.9 1.5
H 3.3 0.7 -0.7
H 2.7 0.2 0.9
H 3.1 -1.0 -0.3
H 0.7 0.9 -1.5
H -0.9 0.6 -2.1
H -0.9 -1.7 -1.3
H -2.4 -0.7 -1.5
H -2.4 -2.0 -0.3
H -1.8 -1.4 1.9
H -0.1 -1.5 1.4
H -0.7 -0.1 2.2

Product (Å), at +2 kJ/mol:
C 2.9 -0.3 -0.1
O 1.6 -0.5 -0.8
C -0.9 1.0 -0.3
N -0.7 1.5 -1.4
C -0.3 1.9 0.8
O 0.8 2.2 1.0
Cl -1.6 2.7 1.8
N -1.4 -0.2 0.2
C -1.8 -1.1 -0.9
C -0.9 -0.8 1.4
H 3.7 -0.0 -0.8
H 2.8 0.3 0.7
H 3.2 -1.3 0.2
H 1.4 0.4 -1.1
H -1.1 0.8 -2.1
H -0.9 -1.5 -1.4
H -2.5 -0.6 -1.6
H -2.3 -1.9 -0.4
H -1.7 -1.5 1.8
H -0.0 -1.3 1.2
H -0.8 -0.0 2.2

Bond lengths, start to saddle to product (Å; atoms in order): O2–C3 1.41, 2.10, 2.95; N4–H14 1.00, 1.16, 2.40; O2–H14 2.19, 1.39, 0.96


O=C(N=S)OC1CO1 → O=C=NSCOC=O

Reactant (Å):
O 0.6 2.4 -1.4
C 0.2 1.5 -0.8
N -1.1 0.9 -1.0
S -2.3 1.7 -0.3
O 0.9 0.8 0.1
C 0.4 -0.3 0.8
C 0.2 -1.6 0.1
O 1.3 -1.3 1.0
H -0.2 0.0 1.6
H -0.5 -2.3 0.4
H 0.5 -1.6 -1.0

Transition state (Å), 98 kJ/mol above it:
O 1.1 2.6 -1.3
C 0.5 1.6 -1.0
N -0.7 1.1 -1.4
S -1.6 0.4 -0.3
O 1.1 0.7 0.0
C 0.5 -0.1 0.8
C -0.4 -1.4 0.2
O 0.8 -1.4 0.9
H 0.1 0.3 1.7
H -1.2 -1.9 0.7
H -0.3 -1.6 -0.9

Product (Å), at -240 kJ/mol:
O 0.7 2.7 -1.7
C -0.0 1.8 -1.6
N -0.8 0.8 -1.7
S -1.8 0.1 -0.5
O 1.4 0.5 0.4
C 1.0 -0.1 1.3
C -0.7 -1.2 0.1
O -0.0 -0.9 1.3
H 1.4 -0.0 2.3
H -1.3 -2.0 0.3
H 0.1 -1.4 -0.7

Bond lengths, start to saddle to product (Å; atoms in order): C2–O5 1.34, 1.53, 2.78; C6–C7 1.45, 1.72, 2.35; S4–C7 4.13, 2.27, 1.79